Substituent effects on [R]CC(=O)OC(C)=O with phosphaethene (addition), computed (gas phase, electronic energies; relative to separate molecules; lowest routes found; ±0.8 kcal/mol)

R = dihydroxyboryl: C=P.CC(=O)OC(=O)CB(O)O → CPO/C(=C\B(O)O)OC(C)=O

barrier, reaction energy (kcal/mol)
formyl: 24.2, -21.1
dihydroxyboryl: 27.3, -17.0
hydroxy: 25.7, -16.3
propargyl: 26.8, -15.2
methoxymethyl: 28.4, -15.3